Loss of ethane, calculated (gas phase, electronic energies; products apart; closed-shell steps only; machine-learned potential)

(barrier, reaction energy; kcal/mol)
C=C[C@](OCC)([SiH2]C)[C@@H](C)Cl → C=C[C@]1([C@@H](C)Cl)O[Si@@H]1C.CC: 82.7 ± 0.8, -7.7 ± 0.8
C=NCOCC → C=NC=O.CC: 85.7 ± 0.5, +0.2 ± 0.4
CC[C@H](C=O)[C@@](C)(O)CC → CC.CCC(C=O)C(C)=O: 87.9 ± 0.4, +9.6 ± 0.4
C=CCCCCOCC → C=CCCCC=O.CC: 88.3 ± 2.0, +3.0 ± 0.4
CCC(=C=C(C)N)N(C)CO → C=C(N)C#CN(C)CO.CC: 90.2 ± 0.8, +28.6 ± 0.8
CC[C@H](O)[C@](C)(N)Cl → CC.CC(N)(Cl)C=O: 96.1 ± 0.6, +18.7 ± 0.6
CCC1(NC)OCCO1 → CC.CN=C1OCCO1: 96.6 ± 0.6, +12.9 ± 0.6
C#CCC(N)CC → C#CCC=N.CC: 105.6 ± 0.5, +19.6 ± 0.5